Calculated reactions, lowest barriers found (gas phase, electronic energies; reactants and products apart; closed-shell steps only)

Start: CC1=C(Br)CP1.N=C1CNO1
* CC1=PC[C@@]1(Br)[C@@]1(N)CNO1, reaction energy -16.6 ± 0.8 kcal/mol; barrier 24.8 ± 0.8 kcal/mol
* C=C1PC[C@@]1(Br)N[C@@H]1CNO1, reaction energy -2.2 ± 0.8 kcal/mol; barrier 55.7 ± 0.8 kcal/mol

* * *

Start: C=C(F)CC(C)OC
* C=C(C)F.C=COC, reaction energy +20.9 ± 0.6 kcal/mol; barrier 60.8 ± 0.6 kcal/mol
* C=C=CC(C)OC.F, reaction energy +26.0 ± 0.6 kcal/mol; barrier 74.6 ± 0.6 kcal/mol
* C#CCC(C)OC.F, reaction energy +27.0 ± 0.6 kcal/mol; barrier 75.3 ± 0.6 kcal/mol

* * *

Start: CC1(F)CC=C=NO1
* C=CC#N.CC(=O)F, reaction energy -72.3 ± 0.6 kcal/mol; barrier 0.6 ± 0.6 kcal/mol

* * *

Start: CS/C(C=N)=C(/C)C(O)SC
* C=C(/C(=C\N)SC)C(O)SC, reaction energy +2.2 ± 0.8 kcal/mol; barrier 34.1 ± 0.8 kcal/mol
* CS.CS/C(C=N)=C(/C)C=O, reaction energy +14.6 ± 0.8 kcal/mol; barrier 50.1 ± 0.8 kcal/mol

* * *

Start: CC#C[C@@H](CCN)[C@@H](N)O
* CC#CC(C=O)CCN.N, reaction energy +12.0 ± 0.7 kcal/mol; barrier 41.2 ± 0.7 kcal/mol
* CC=C=CCCN.NC=O, reaction energy +3.5 ± 0.7 kcal/mol; barrier 45.6 ± 0.7 kcal/mol
* C/C=C1\[C@H]([C@@H](N)O)[C@H]1CN, reaction energy +6.2 ± 0.7 kcal/mol; barrier 104.8 ± 0.7 kcal/mol

* * *

Start: OC1=C(O)COC1
* C=C(O)C(O)C=O, reaction energy -6.7 ± 0.3 kcal/mol; barrier 56.4 ± 0.3 kcal/mol
* Oc1cocc1O.[H][H], reaction energy +20.0 ± 0.3 kcal/mol; barrier 60.4 ± 0.3 kcal/mol
* O=C1COCC1O, reaction energy -11.1 ± 0.3 kcal/mol; barrier 62.1 ± 0.3 kcal/mol
* C=C(O)C1(O)CO1, reaction energy +7.9 ± 0.3 kcal/mol; barrier 64.2 ± 2.0 kcal/mol